Calculated reaction path (electronic energies, gas phase; from a machine-learned potential, ±0.6 kcal/mol)

C=C1C[C@@H](NC)[C@@H]1OC → C=C(C)C(/C=N/C)OC

Start (Å)
C 0.6 -0.6 -2.9
C 0.6 -0.2 -1.7
C 1.5 -0.5 -0.5
C 0.2 -0.3 0.4
N 0.3 0.4 1.7
C 1.1 -0.3 2.7
C -0.4 0.4 -0.8
O -1.8 0.1 -1.1
C -2.7 0.7 -0.2
H 1.4 -1.2 -3.4
H -0.3 -0.4 -3.6
H 2.1 -1.4 -0.5
H 2.2 0.4 -0.3
H -0.2 -1.3 0.6
H 0.7 1.3 1.5
H 1.1 0.3 3.6
H 0.6 -1.2 2.9
H 2.1 -0.5 2.3
H -0.3 1.5 -0.7
H -3.7 0.4 -0.5
H -2.6 1.8 -0.2
H -2.5 0.4 0.8

Saddle point (Å), 41.0 kcal/mol above the start
C 1.3 0.9 -1.6
C 0.5 -0.2 -1.3
C 1.0 -1.5 -1.2
C -0.2 -0.0 0.8
N 0.7 0.9 1.1
C 1.6 0.7 2.2
C -0.8 0.1 -0.6
O -1.7 -0.9 -0.8
C -3.0 -0.6 -0.2
H 2.3 0.8 -1.9
H 0.8 1.9 -1.9
H 0.3 -2.3 -0.9
H 1.9 -1.8 -1.6
H -0.4 -0.8 1.4
H 1.1 1.4 0.2
H 2.1 1.6 2.5
H 1.1 0.3 3.1
H 2.4 -0.0 1.9
H -1.2 1.0 -0.8
H -3.6 -1.4 -0.4
H -3.3 0.3 -0.6
H -2.9 -0.5 0.9

Product (Å), -11.5 kcal/mol from the start
C 1.6 0.6 -1.7
C 0.5 -0.4 -1.5
C 0.5 -1.6 -2.0
C 0.1 0.0 0.9
N 0.4 1.1 1.5
C 1.0 1.0 2.8
C -0.5 0.0 -0.5
O -1.6 -0.9 -0.5
C -2.7 -0.4 0.2
H 2.4 0.2 -2.4
H 1.2 1.5 -2.2
H -0.3 -2.3 -1.8
H 1.3 -1.9 -2.7
H 0.2 -1.0 1.3
H 2.1 0.9 -0.8
H 0.4 1.5 3.5
H 1.1 -0.1 3.1
H 2.0 1.4 2.8
H -0.8 1.0 -0.7
H -3.5 -1.1 0.1
H -3.0 0.6 -0.2
H -2.5 -0.2 1.2

Bond lengths, start to saddle to product (Å; atoms in order): C3–C4 1.57, 2.78, 3.40; N5–H15 1.01, 1.07, 2.84; C1–H15 4.84, 1.92, 1.09